Calculated reactions, lowest barriers found (electronic energies, gas phase; reactants and products apart; closed-shell steps only; ±0.8 kcal/mol)

reaction, barrier, reaction energy (kcal/mol)
CCC(C=C(C)C)C(F)(F)Br>>C=C.CC(C)/C=C/C(F)(F)Br  62.8  30.5
CCC(C=C(C)C)C(F)(F)Br>>CC/C(C=C(C)C)=C(\F)Br.F  74.2  20.9
CCC(C=C(C)C)C(F)(F)Br>>CC(C)[C@@H]1CC[C@H]1C(F)(F)Br  103.5  4.8
CCC(C=C(C)C)C(F)(F)Br>>CC1(C)CCC(C(F)(F)Br)C1  104.4  -15.3
CC/C=C(/O)S.CCCS>>CCCCCCS.O[C]S  99.2  32.7
N/C=C\C=C\C(N)=O>>N=C/C=C\CC(N)=O  31.7  1.8
N/C=C\C=C\C(N)=O>>C=C/C=C\N.N=C=O  72.6  20.7